Computed reactions, easiest found (gas phase, electronic energies; reactants and products apart; from a machine-learned potential, ±0.02 eV)

**Br.N=C=NCc1ccc(N)cc1**
  N=C=NCC1=CC=C(N)CC1Br   Ea = 1.34 eV   reaction energy 0.33 eV
  N=C=NCC1=CC=C(N)C(Br)C1   Ea = 1.72 eV   reaction energy 0.34 eV

---

**Br.CSCN=C=N**
  CSC/N=C(/N)Br   Ea = 0.43 eV   reaction energy -0.86 eV
  CSCNC(=N)Br   Ea = 0.49 eV   reaction energy -0.87 eV
  Br.CSCNC#N   Ea = 1.47 eV   reaction energy -0.13 eV

---

**Br.N=C=NCC=O**
  N/C(Br)=N/CC=O   Ea = 0.20 eV   reaction energy -0.86 eV
  N=C(Br)NCC=O   Ea = 0.53 eV   reaction energy -0.89 eV
  N=C=NCC(O)Br   Ea = 0.90 eV   reaction energy -0.65 eV